Addition, calculated reaction energy (electronic energies, gas phase; relative to separate molecules; closed-shell steps only; ±0.8 kcal/mol)

reaction energy in kcal/mol
- C/C=C(/N)CC.CC1C=NN=C1 → CCC(=N)[C@H](C)[C@@H]1NN=C[C@H]1C: -26.1
- CC1=C[SiH]1Cl.N=c1ccos1 → C=C1[C@H]([C@]2(N)C=COS2)[Si@H]1Cl: -2.9
- CCOPO.ClC1N=CCO1 → CCOP(O)[C@H]1CO[C@H](Cl)N1: -26.3
- C#COC=C=C.NSC1=CCN1 → C#CO/C=C/CC1(SN)C=CN1: -41.4
- C=CC(Br)=C=O.N/C=C(\O)F → C=C[C@H](Br)C(=O)[C@H](N)C(=O)F: -47.5